Isomers, calculated energies in kcal/mol (electronic energies, gas phase; best shapes found; from a machine-learned potential, ±0.3 kcal/mol)

C/C=C1/CCOC1=O  0.0
O=C1CC=C1CCO  29.2
C=CC(=C=O)CCO  32.3
O=C1C[C@@H]2OCC[C@@H]12  50.2
OC/C=C1/[C@@H]2C[C@]12O  76.1
OCCC1=CC=C1O  76.7

NC1CC(=O)ON1  0.0
N=CCC(=O)ON  11.3
O=C1CC(NO)N1  13.8
NC1C=C(O)ON1  23.7
NC(C=C=O)NO  31.2